Isomers, calculated energies in kJ/mol (gas phase, electronic energies; best shapes found; ±3 kJ/mol)

| isomer | energy |
|---|---|
| C=NCC(=O)C(N)(O)S | 0 |
| CN(O)CC(=O)C(N)=S | 74 |
| CN1CC(=O)C(N)(S)O1 | 105 |
| CN1C[C@]2(O)S[C@]2(N)O1 | 155 |
| CN1CC(=O)C([NH3+])([S-])O1 | 184 |

| isomer | energy |
|---|---|
| C/C=C1\CC(=O)C(SC)=C1C | 0 |
| CCC1=CC(=O)C(SC)=C1C | 40 |
| C=C(CC)C(=C)C(=C=O)SC | 140 |